Computed reactions, easiest found (electronic energies, gas phase; products apart)

**C/C=C/C(C#CO)NP**

| product | barrier (kcal/mol) | reaction energy (kcal/mol) | kind |
|---|---|---|---|
| CC[C@H]1C(=C=O)[C@@H]1NP | 43 ± 1 | -17 ± 1 |  |
| C/C=C/C(=C\[C]O)NP | 55 ± 1 | 4 ± 1 | [1,2] hydrogen shift |
| C[C@H]1C(O)=C2[C@H]1[C@@H]2NP | 58 ± 2 | 26 ± 1 |  |
| C/C=C/C(C=C=O)NP | 62 ± 1 | -32 ± 1 |  |
| C#CO.C/C=C/C=N/P | 71 ± 1 | 18 ± 1 |  |